Calculated relative energies of isomers, eV (gas phase, electronic energies; best shapes found; from a machine-learned potential, ±0.03 eV)

CC(C)(C)C/N=C\C(=O)Cl < CC(C)(C)CNC(Cl)=C=O < C=[NH+]/C(Cl)=C(/[O-])C(C)(C)C
0.00, 0.81, 1.14

---

C/N=C1\CCC=C\C1=C\N < C/N=C1\CCCC=C1C=N < C=NC(=C)/C(C=N)=C\CC
0.00, 0.25, 1.31